Loss of ethylene: 12 computed examples (gas phase, no zero-point energy; products apart; closed-shell steps only; machine-learned potential)

(barrier, reaction energy; kJ/mol)
CCC(=O)C#CC(C)(C)CC | C=C.CCC(C)(C)C=C=C=O | 239 ± 2 | 143 ± 2
C=CC(C#N)(CC)CCF | C=C.C=CC(=C=N)CCF | 279 ± 3 | 199 ± 3
CCC(C=N)C=S | C=C.N=C/C=C\S | 192 ± 2 | 99 ± 2
CC/C=C(/F)C(C)CC | C/C=C(\F)CCC.C=C | 250 ± 3 | 106 ± 3
CCC(C=O)CN | C=C.NC/C=C/O | 261 ± 2 | 145 ± 2
CCOC=C=C=C(Br)NS | C=C.O=CC=C=C(Br)NS | 219 ± 3 | 19 ± 3
CCS[C@]1(N)CC[C@H]1N | C=C.N[C@@H]1CC[C@@]1(N)S | 317 ± 9 | 105 ± 3
C/C=N\CCOCC | C/C=N\CCO.C=C | 296 ± 2 | 66 ± 2
C=CN(CC)N=C=S | C/C=N/N=C=S.C=C | 227 ± 2 | 52 ± 2
CCNC=C=NC | C/N=C\C=N.C=C | 233 ± 2 | 42 ± 2
C=CC(C)(N)/C(N)=C/C | C/C=C(\N)C(C)=N.C=C | 374 ± 9 | 52 ± 3
C=CC(S)NC(C)(C)CC | C=C.CCC(C)(C)NC=S | 287 ± 3 | 17 ± 3